Computed reactions, easiest found (gas phase, electronic energies; reactants and products apart; closed-shell steps only)

product, barrier, reaction energy (kcal/mol)

From NC1(N)C=COC1
N.N=C1C=COC1	57.8 ± 0.5	7.2 ± 0.5  (loss of ammonia)
NC1(N)CC1C=O	60.2 ± 0.5	4.6 ± 0.5  ([1,3] shift of a group)
NC1=CC(N)OC1	65.5 ± 0.5	-4.7 ± 0.5  ([1,3] shift of a group)
N.Nc1ccoc1	67.7 ± 0.5	1.6 ± 0.5  (loss of ammonia)
NC1(N)[CH-][O+]=CC1	69.0 ± 0.5	46.4 ± 0.5  (hydrogen shift)
C=COCC(=N)N	71.4 ± 0.5	3.3 ± 0.5
N[C@]12COC[C@H]1N2	88.0 ± 0.5	17.0 ± 0.5


From C=NC/C=C/C.N#CCCCN
C=CC(CN=C)C(=N)CCCN	41.7 ± 0.8	-2.8 ± 0.8  (addition)
C=NCC(CC)NCCCC#N	56.5 ± 0.8	-18.7 ± 0.8  (addition)


From CC(=C=C(N)S)/C(C)=C\NO
CC(/C=C(/N)S)=C(C)/C=N/O	11.1 ± 0.8	-28.2 ± 0.8  ([1,5] hydrogen shift)
C/C(C=N)=C(C)/C(O)=C(\N)S	40.4 ± 2.2	-55.3 ± 0.8  ([1,5] shift of a group)


From C/C=C(/C(C)=O)C(C)(C)CN
C=N.CCC(C(C)=O)=C(C)C	56.2 ± 0.8	19.7 ± 0.8
C=C(O)/C(=C/C)C(C)(C)CN	67.1 ± 0.8	7.7 ± 0.8  ([1,3] hydrogen shift)


From C=C1N[C@H](Cl)[C@@]1(S)[C@H](C)Br
C=C1N[C@@H]2S[C@]12[C@H](C)Br.Cl	29.0 ± 0.7	17.8 ± 0.7  (loss of hydrogen chloride)


From O[C@H]1C=N[C@@H]1Cl
O/C=C/N=C/Cl	24.2 ± 0.4	-10.6 ± 0.4  (ring opening)
O/C=C\N=C/Cl	50.9 ± 0.5	-17.9 ± 0.4  (ring opening)
Cl.OC1=CN=C1	66.9 ± 0.4	49.1 ± 0.4  (loss of hydrogen chloride)
[C-]#[N+]C(Cl)CO	68.2 ± 0.5	-4.3 ± 0.4
O[C@H](Cl)[C@@H]1C=N1	69.9 ± 0.5	9.6 ± 0.4
Cl[C@H]1N[C@@H]2O[C@H]12	74.2 ± 0.4	15.1 ± 0.4